Calculated barriers (gas phase, no zero-point energy; relative to separate molecules; machine-learned potential)

BO.CC(C)C1=CC1
- CC(C)C1(BO)CC1: Ea = 5.2 ± 0.6 kcal/mol  (addition)
- CC(C)C1=C(BO)C1.[H][H]: Ea = 36.7 ± 0.6 kcal/mol
- CC(C)(BO)C1=CC1.[H][H]: Ea = 43.8 ± 0.6 kcal/mol

* * *

BO.Cc1ccc(C2=CC2)cc1
- Cc1ccc([C@@H]2C[C@H]2BO)cc1: Ea = 9.7 ± 0.8 kcal/mol  (addition)
- BOC1(c2ccc(C)cc2)CC1: Ea = 41.6 ± 0.8 kcal/mol  (addition)
- CC1=CC/C(=C2\CC2BO)C=C1: Ea = 47.6 ± 0.9 kcal/mol  (addition)

* * *

BO.[SiH3]C1=CC1
- OBC1([SiH3])CC1: Ea = 4.5 ± 0.4 kcal/mol  (addition)
- OB[C@@H]1C[C@H]1[SiH3]: Ea = 6.2 ± 0.4 kcal/mol  (addition)
- B[C@@]1([SiH3])C[C@H]1O: Ea = 26.0 ± 0.4 kcal/mol
- BO[SiH2]C1=CC1.[H][H]: Ea = 41.6 ± 0.4 kcal/mol
- BO[C@@H]1C[C@H]1[SiH3]: Ea = 46.1 ± 0.5 kcal/mol  (addition)

* * *

BO.FC1=CC1
- OB[C@@H]1C[C@H]1F: Ea = 7.6 ± 0.4 kcal/mol  (addition)
- B[C@@H]1C[C@@]1(O)F: Ea = 21.4 ± 0.4 kcal/mol
- OBC1=C(F)C1.[H][H]: Ea = 36.4 ± 0.4 kcal/mol
- OBC/C=C/F: Ea = 38.3 ± 0.4 kcal/mol
- BOC1(F)CC1: Ea = 43.9 ± 0.4 kcal/mol  (addition)

* * *

BO.ClCC1=CC1
- OB[C@@H]1C[C@H]1CCl: Ea = 4.7 ± 0.5 kcal/mol  (addition)
- OBC1(CCl)CC1: Ea = 5.2 ± 0.5 kcal/mol  (addition)
- BOC1(CCl)CC1: Ea = 45.8 ± 0.5 kcal/mol  (addition)
- BO[C@@H]1C[C@H]1CCl: Ea = 49.8 ± 0.5 kcal/mol  (addition)

* * *

BO.OCCC1=CC1
- OBC1(CCO)CC1: Ea = 7.4 ± 0.6 kcal/mol  (addition)
- BOC1(CCO)CC1: Ea = 45.3 ± 0.6 kcal/mol  (addition)

* * *

BO.O=[N+]([O-])C1=CC1
- O=[N+]([O-])C1(BO)CC1: Ea = 9.4 ± 0.6 kcal/mol  (addition)
- B[O-].O=[N+](O)C1=CC1: Ea = 43.5 ± 0.6 kcal/mol  (hydrogen transfer between molecules)

* * *

BO.O=C(O)CC1=CC1
- O=C(O)CC1(BO)CC1: Ea = 8.3 ± 0.6 kcal/mol  (addition)
- O=C(O)C[C@@H]1C[C@H]1BO: Ea = 9.3 ± 0.6 kcal/mol  (addition)
- O=C(CC1=CC1)OBO.[H][H]: Ea = 32.9 ± 0.6 kcal/mol
- BOC1(CC(=O)O)CC1: Ea = 44.1 ± 0.6 kcal/mol  (addition)
- BO[C@@H]1C[C@H]1CC(=O)O: Ea = 49.2 ± 0.6 kcal/mol  (addition)